Addition, calculated (gas phase, no zero-point energy; relative to separate molecules; closed-shell steps only; from a machine-learned potential)

reaction energy in kJ/mol
C1O/C1=C1\CO1.O=CSC=S>>O=CS[C@@H]([S-])[C@@]1(C2=[O+]C2)CO1  +25 ± 10
CC(=O)C=N.F>>CC(=O)C(N)F  -59 ± 2
C/C=C/C1=CN1.N/N=C(/O)CCl>>C=C[C@@H](C1=CN1)[C@@](O)(CCl)NN  -31 ± 4
C=P.N=Cc1ccncc1>>C=PC1CC(C=N)=CC=N1  +16 ± 3
C=CN(C)C.CP(C)C=N>>CC(/N=C/P(C)C)N(C)C  -87 ± 3
N=C[SiH3].Oc1ccccc1>>N=C[SiH2][C@H]1C=C[C@H](O)C=C1  +21 ± 3
C#N.CC#CC=N>>CC(=C=CN)C#N  -105 ± 2
C1=CCC=C1.N=CC=O>>N=C=COC1CC=CC1  +34 ± 3
CC(C)C=N.c1ccncc1>>CC(C)(C=N)C1C=CCC=N1  +35 ± 3
CC(=C=N)C#N.Cl[C@@H]1CO[C@H]1Br>>CC(=C=N)C(=N)[C@@]1(Cl)CO[C@H]1Br  -52 ± 4